Computed activation energies (gas phase, no zero-point energy; ±0.7 kcal/mol)

CN(CC(C)(C)C)[N+](=O)[O-]
→ C/N=C/C(C)(C)C.O=NO: barrier 50.4 kcal/mol
→ C=NCC(C)(C)C.O=NO: barrier 51.7 kcal/mol
→ C/N=[N+](\[O-])OCC(C)(C)C: barrier 66.8 kcal/mol
→ CO/[N+]([O-])=N/CC(C)(C)C: barrier 69.2 kcal/mol